Computed reactions, easiest found (gas phase, electronic energies; products apart, ions in contact; closed-shell steps only; from a machine-learned potential, ±0.5 kcal/mol)

Reactant: N=C(N)CCCl
Product: C=CC(N)=[NH2+].[Cl-]
Barrier: 58 kcal/mol
Reaction energy: +8 kcal/mol

Reactant: N=C(N)CCCl
Product: C=CC(=N)N.Cl
Barrier: 59 kcal/mol
Reaction energy: +17 kcal/mol

Reactant: N=C(N)CCCl
Product: N.N#CCCCl
Barrier: 65 kcal/mol
Reaction energy: +10 kcal/mol

Reactant: N=C(N)CCCl
Product: NC(N)=CCCl
Barrier: 66 kcal/mol
Reaction energy: +7 kcal/mol

Reactant: N=C(N)CCCl
Product: Cl.N=C1CCN1
Barrier: 70 kcal/mol
Reaction energy: +27 kcal/mol

Reactant: N=C(N)CCCl
Product: CC(Cl)C(=N)N
Barrier: 81 kcal/mol
Reaction energy: -1 kcal/mol

Reactant: N=C(N)CCCl
Product: CCCl.N=C=N
Barrier: 97 kcal/mol
Reaction energy: +21 kcal/mol